Calculated relative energies of isomers, kcal/mol (electronic energies, gas phase; best shapes found; ±0.6 kcal/mol)

| isomer | energy |
|---|---|
| C/C=C/C1(C)CN(C)C1=O | 0 |
| C=NCC(C)(C=O)/C=C/C | 18 |
| C=[N+](C)/C([O-])=C(C)\C=C\C | 39 |

| isomer | energy |
|---|---|
| FC=C=C=NC1CC1=S | 0 |
| C=C1[C]SC(CF)=C=N1 | 3 |
| FCC#C/N=C1/CC1=S | 8 |
| FCC1=C=NC2=C(C2)S1 | 17 |

| isomer | energy |
|---|---|
| C/C=C(/N)O/C=P/C | 0 |
| C/C=C([O-])/[NH+]=C\PC | 5 |
| C/C=C([O-])/[NH+]=C/PC | 6 |
| C/C=C1/NC(PC)O1 | 6 |

| isomer | energy |
|---|---|
| CN1C(=N)CCC1(C)Cl | 0 |
| CN1C(N)=CCC1(C)Cl | 15 |
| C/N=C(\N)[C@@H]1C[C@@]1(C)Cl | 29 |
| C[NH+]1C([NH-])=CCC1(C)Cl | 53 |

| isomer | energy |
|---|---|
| N#CC1=C(O)ONC1 | 0 |
| N=C=C1CNOC1=O | 4 |
| O=C1ONCC12C=N2 | 23 |

| isomer | energy |
|---|---|
| CCC(CO)C(C)=O | 0 |
| CC/C(CO)=C(\C)O | 9 |
| CC[C@@]1([C@@H](C)O)CO1 | 22 |